Calculated reactions, lowest barriers found (gas phase, no zero-point energy; relative to separate molecules; products apart, ions in contact; closed-shell steps only; machine-learned potential)

Start: CC1=N[C@H]2[C@@H](Cl)[C@H]2CC1
1. CC1(Cl)CCC=CC=N1; ΔE -0.35 ± 0.03 eV, Ea = 1.81 ± 0.03 eV

* * *

Start: CC(C)=C=C(O)C1OP1
1. CC(C)=C=C=COPO; ΔE -0.74 ± 0.03 eV, Ea = 2.13 ± 0.03 eV
2. C.CC#CC(=O)C1OP1; ΔE 0.43 ± 0.03 eV, Ea = 3.44 ± 0.03 eV
3. C1OP1.CC(C)=C=C=O; ΔE 0.78 ± 0.03 eV, Ea = 4.05 ± 0.09 eV

* * *

Start: C=C1SC1(C)F.CP1OC1(O)S
1. CC1=[S+]C1(C)F.C[P-]OC(O)=S; ΔE 0.40 ± 0.09 eV, Ea = 1.66 ± 0.10 eV
2. C=C1O[C@](O)(S)P(C)S[C@@]1(C)F; ΔE -2.05 ± 0.04 eV, Ea = 1.98 ± 0.04 eV

* * *

Start: N#CN=C=CO
1. N#C[NH+]=C=C[O-]; ΔE 0.78 ± 0.02 eV, Ea = 1.72 ± 0.02 eV
2. N#C/N=C/C=O; ΔE -1.08 ± 0.02 eV, Ea = 1.99 ± 0.02 eV
3. N#CC=O.[C-]#[NH+]; ΔE -0.12 ± 0.02 eV, Ea = 2.05 ± 0.02 eV
4. N=C=[N+]=C=C[O-]; ΔE 1.23 ± 0.02 eV, Ea = 2.07 ± 0.02 eV
5. N#C/N=C\[C]O; ΔE 1.32 ± 0.02 eV, Ea = 2.27 ± 0.02 eV
6. [C-]#[N+]C(O)C#N; ΔE -0.61 ± 0.02 eV, Ea = 2.98 ± 0.02 eV
7. N=C=NC#CO; ΔE 0.62 ± 0.02 eV, Ea = 3.42 ± 0.02 eV

* * *

Start: CCC(C)(Cl)C#CN(N)P
1. C/C=C(/C)C#CN(N)P.Cl; ΔE 0.60 ± 0.03 eV, Ea = 1.65 ± 0.03 eV
2. CCC(C)(Cl)/C=[C-]/[N+](N)=P; ΔE 0.63 ± 0.03 eV, Ea = 1.85 ± 0.03 eV
3. CCC(C)(Cl)C#C[N-]P[NH3+]; ΔE -0.89 ± 0.03 eV, Ea = 2.05 ± 0.03 eV
4. C=C.CC(Cl)=C=CN(N)P; ΔE 0.93 ± 0.03 eV, Ea = 2.43 ± 0.03 eV
5. CC1(Cl)C=C(N(N)P)CC1; ΔE -1.77 ± 0.03 eV, Ea = 2.86 ± 0.09 eV

* * *

Start: C[C@H]1C[C@](O)(ON)N1
1. CC1CC(=O)N1.NO; ΔE 0.03 ± 0.02 eV, Ea = 1.63 ± 0.02 eV
2. CC1CC(ON)=N1.O; ΔE 0.60 ± 0.02 eV, Ea = 2.53 ± 0.02 eV
3. C=CCC(N)(O)ON; ΔE -0.16 ± 0.02 eV, Ea = 3.08 ± 0.03 eV

* * *

Start: CC(C(N)=C=O)N(C)N
1. CC(=C=C=O)N(C)N.N; ΔE 0.14 ± 0.03 eV, Ea = 3.06 ± 0.03 eV

* * *

Start: N/C(Br)=C1/COC(CF)N1
1. [Br-].[NH2+]=C=C1COC(CF)N1; ΔE 1.10 ± 0.03 eV, Ea = 1.77 ± 0.03 eV
2. Br.N=C=C1COC(CF)N1; ΔE 1.35 ± 0.03 eV, Ea = 1.80 ± 0.03 eV
3. N/C(Br)=C(CO)\N=C\CF; ΔE 0.24 ± 0.03 eV, Ea = 2.94 ± 0.03 eV
4. N/C(Br)=C(CO)\N=C/CF; ΔE 0.44 ± 0.03 eV, Ea = 2.98 ± 0.03 eV
5. CF.N/C(Br)=C1/COC=N1; ΔE 0.35 ± 0.03 eV, Ea = 4.10 ± 0.03 eV